Calculated start, saddle point and product (gas phase, electronic energies; machine-learned potential, ±0.02 eV)

Cc1ccc(C2CCCO2)cc1 → Cc1ccc(/C=C/CCO)cc1

Reactant (Å):
C -2.548 -1.423 2.091
C -1.328 -1.595 1.182
C -0.672 -0.222 1.272
O -1.771 0.678 1.273
C -2.802 0.097 2.066
C 0.273 0.127 0.158
C 0.233 1.378 -0.455
C 1.120 1.690 -1.478
C 2.072 0.770 -1.916
C 3.033 1.121 -3.017
C 2.110 -0.477 -1.297
C 1.224 -0.795 -0.273
H -3.409 -1.988 1.740
H -2.323 -1.754 3.103
H -0.674 -2.402 1.504
H -1.626 -1.775 0.149
H -0.143 -0.140 2.234
H -2.776 0.519 3.073
H -3.751 0.363 1.603
H -0.507 2.095 -0.136
H 1.067 2.664 -1.948
H 3.424 0.225 -3.497
H 3.881 1.687 -2.630
H 2.549 1.732 -3.777
H 2.832 -1.213 -1.625
H 1.273 -1.776 0.183

Transition state (Å), 3.49 eV above it:
C -2.554 -1.425 2.113
C -1.428 -1.481 1.120
C -0.659 -0.292 1.159
O -2.525 0.549 0.698
C -3.143 0.023 1.843
C 0.363 0.029 0.160
C 0.419 1.316 -0.382
C 1.373 1.628 -1.338
C 2.315 0.683 -1.752
C 3.372 1.046 -2.755
C 2.259 -0.594 -1.196
C 1.286 -0.928 -0.264
H -3.294 -2.200 1.918
H -2.232 -1.514 3.151
H -1.067 -2.377 0.636
H -2.063 -0.720 0.296
H -0.723 0.375 2.011
H -2.964 0.670 2.707
H -4.222 -0.035 1.689
H -0.323 2.042 -0.080
H 1.387 2.618 -1.776
H 3.802 0.158 -3.213
H 4.180 1.602 -2.278
H 2.962 1.675 -3.543
H 2.984 -1.339 -1.501
H 1.258 -1.923 0.157

Product (Å), at +0.30 eV:
C -2.707 -1.409 1.845
C -1.448 -1.236 1.042
C -0.853 -0.068 0.763
O -4.023 0.379 0.829
C -3.512 -0.139 2.046
C 0.374 0.110 -0.023
C 0.718 1.392 -0.464
C 1.850 1.607 -1.238
C 2.687 0.551 -1.593
C 3.919 0.787 -2.418
C 2.352 -0.726 -1.142
C 1.221 -0.945 -0.369
H -3.343 -2.145 1.350
H -2.453 -1.829 2.823
H -1.007 -2.150 0.663
H -3.301 0.404 0.196
H -1.300 0.854 1.123
H -2.912 0.616 2.568
H -4.380 -0.350 2.666
H 0.081 2.228 -0.203
H 2.085 2.610 -1.573
H 4.338 -0.153 -2.772
H 4.687 1.297 -1.834
H 3.698 1.410 -3.283
H 2.991 -1.562 -1.396
H 1.003 -1.948 -0.028

Bond lengths, start to saddle to product (Å; atoms in order): C2-H16 1.09, 1.29, 2.61; C3-O4 1.42, 2.10, 3.20; O4-H16 2.70, 1.41, 0.96